Easiest reactions found, calculated (electronic energies, gas phase; products apart; machine-learned potential)

Start: C/N=C(\S)C(=S)C(=O)O

| product | barrier (kcal/mol) | reaction energy (kcal/mol) |
|---|---|---|
| C/N=C1\SC1(S)C(=O)O | 35.8 ± 2.1 | 9.3 ± 0.6 |
| CN=C=S.OC(O)=C=S | 59.0 ± 0.6 | 45.6 ± 0.6 |

Start: CO[C@H](OC(N)=O)[C@@H](C)N

| product | barrier (kcal/mol) | reaction energy (kcal/mol) |
|---|---|---|
| CO[C@@H]1O[C@@](N)(O)N[C@@H]1C | 47.7 ± 0.7 | 12.1 ± 0.7 |
| CO[C@H](OC(=N)O)[C@@H](C)N | 52.6 ± 0.7 | 19.8 ± 0.7 |
| CO[C@@H]1OC(=O)N[C@@H]1C.N | 56.6 ± 0.7 | 5.0 ± 0.7 |
| CO[C@H](O)[C@@H](C)N.N=C=O | 56.7 ± 0.7 | 18.4 ± 0.7 |
| CC(N)C=O.COC(N)=O | 58.5 ± 0.7 | 11.7 ± 0.7 |
| C[C@@H](N)[C@@H]1OC[C@@](N)(O)O1 | 83.7 ± 0.7 | 12.0 ± 0.7 |
| C.COC(C=N)OC(N)=O | 89.2 ± 2.1 | 20.6 ± 0.7 |

Start: COC(=O)Cc1cccc(C(N)=O)c1

| product | barrier (kcal/mol) | reaction energy (kcal/mol) |
|---|---|---|
| COC(=O)Cc1cccc(C(=N)O)c1 | 45.5 ± 1.0 | 11.8 ± 1.0 |
| COC(=O)Cc1ccccc1.N=C=O | 81.8 ± 1.0 | 18.2 ± 1.0 |

Start: CC1=C/C(=C/Cl)C1

| product | barrier (kcal/mol) | reaction energy (kcal/mol) |
|---|---|---|
| C=C(C)C=C=CCl | 42.8 ± 0.5 | 5.9 ± 0.5 |
| C=C1C=C(CCl)C1 | 76.5 ± 0.5 | 2.6 ± 0.5 |
| CC1=CC(CCl)=C1 | 89.7 ± 0.5 | 34.8 ± 0.5 |
| CC1=CC=C(Cl)C1 | 93.6 ± 0.5 | -26.5 ± 0.5 |